Loss of ethanol, calculated reaction energy (gas phase, electronic energies; products apart; closed-shell steps only; from a machine-learned potential)

(reaction energy; kcal/mol)
- CCOC(C)CCF → C=CCCF.CCO: 19.7 ± 0.6
- CCO[C@@](C)(S)[C@H](C)CS → CC(=S)C(C)CS.CCO: 12.3 ± 0.7
- CCOC(C)CCF → C/C=C/CF.CCO: 18.2 ± 0.6
- CCOCC=C(C)C → C=CC(=C)C.CCO: 13.0 ± 0.3
- CC(C)CC(=O)/C=C(\O)CCO → CC(C)CC(=O)C=C=O.CCO: 25.1 ± 0.5
- CCOC(C)(C)C#N → C=C(C)C#N.CCO: 16.5 ± 0.6
- C/C=C(\CBr)OCC → CC=C=CBr.CCO: 34.4 ± 0.6